Loss of hydrogen, calculated (gas phase, no zero-point energy; products apart; closed-shell steps only; from a machine-learned potential)

barrier, reaction energy in kcal/mol
- CC(O)NNS → CC(=O)NNS.[H][H]: 82.0 ± 0.5, 8.9 ± 0.4
- CC(C)COC(C)(C)CN → CC(C)COC(C)(C)C=N.[H][H]: 104.7 ± 0.7, 30.3 ± 0.7
- N/C(F)=C\[SiH3] → N=C(F)C=[SiH2].[H][H]: 53.6 ± 0.4, 49.5 ± 0.3
- CN([SiH3])C(N)(N)N → NC(N)(N)N1C[SiH2]1.[H][H]: 93.0 ± 0.5, 48.7 ± 0.5
- [BH3-]C(C#[O+])CCO → BC(=C=O)CCO.[H][H]: 28.3 ± 0.5, 3.2 ± 0.5
- C[BH-](C)[NH+]1CC1[SiH3] → CB(C)N1CC1[SiH3].[H][H]: 42.6 ± 0.5, 2.9 ± 0.5